Calculated reactions (gas phase, no zero-point energy)

reaction, barrier (kcal/mol)
S=C(Nc1cccs1)Nc1cccs1>>S/C(=N/c1cccs1)Nc1cccs1,35.9 ± 1.0
S=C(Nc1cccs1)Nc1cccs1>>C1=C[C@@H]2SC(Nc3cccs3)=N[C@@H]2S1,73.0 ± 1.0
S=C(Nc1cccs1)Nc1cccs1>>C#CCC(=S)NC(=S)Nc1cccs1,112.0 ± 1.0
O=NC1(CCl)NP1>>[O-]/N=C(/CCl)[NH+]=P,25.8 ± 2.1
O=NC1(CCl)NP1>>[O-]NC1(CCl)[NH+]=P1,30.1 ± 0.6
O=NC1(CCl)NP1>>ON1P2NC12CCl,36.3 ± 2.1
O=NC1(CCl)NP1>>[O-]NC(CCl)=[N+]=P,46.5 ± 0.5
FCOC1(Cl)NCCO1>>Cl.FCOC1=NCCO1,14.1 ± 0.6
FCOC1(Cl)NCCO1>>C=O.ClC1=NCCO1.F,35.0 ± 0.7
FCOC1(Cl)NCCO1>>O=C(NCCCl)OCF,50.8 ± 0.7
FCOC1(Cl)NCCO1>>OCC/N=C(\Cl)OCF,67.6 ± 0.7
FCOC1(Cl)NCCO1>>OCC/N=C(/Cl)OCF,75.0 ± 0.6
CC(C=O)(CO)/C(N)=N\O>>C[C@@]1(CO)[C@@H](O)[C@@]1(N)N=O,37.7 ± 0.7
CC(C=O)(CO)/C(N)=N\O>>C=O.CC(=C/O)/C(N)=N\O,37.9 ± 0.7
CC(C=O)(CO)/C(N)=N\O>>C/C(C=O)=C(\N)NO.C=O,44.5 ± 0.7
CC(C=O)(CO)/C(N)=N\O>>CC(C=O)(CO)C(=N)NO,47.3 ± 0.7
CC(C=O)(CO)/C(N)=N\O>>C[C@@]1(CO)/C(=N\O)N[C@H]1O,58.0 ± 0.7
CC(C=O)(CO)/C(N)=N\O>>C.N/C(N=O)=C(/C=O)CO,75.8 ± 0.7